Calculated barriers (gas phase, no zero-point energy; relative to the pair in contact; machine-learned potential, ±2 kJ/mol)

Start: [Cl-].[SiH3]CCBr

| product | barrier (kJ/mol) |
|---|---|
| [Br-].[SiH3]CCCl | 54 |
| C=C[SiH3].Cl.[Br-] | 99 |
| C=C.[Br-].[SiH3]Cl | 122 |

Start: CC(Br)S(C)(=O)=O.[Cl-]

| product | barrier (kJ/mol) |
|---|---|
| CC(Cl)S(C)(=O)=O.[Br-] | 119 |
| C=CS(C)(=O)=O.Cl.[Br-] | 139 |
| CC(Br)S(=O)[O-].CCl | 157 |
| CC(Cl)Br.CS(=O)[O-] | 204 |

Start: N#CCCCBr.[BH4-]

| product | barrier (kJ/mol) |
|---|---|
| B.CCCC#N.[Br-] | 73 |
| B.CCCBr.[C-]#N | 213 |
| [BH3-]/N=C/CCCBr | 218 |
| BN=[C-]CCCBr.[H][H] | 342 |

Start: C=CC(C)Br.C[O-]

| product | barrier (kJ/mol) |
|---|---|
| C=C=CC.CO.[Br-] | 15 |
| C=CC(C)OC.[Br-] | 20 |
| C=CC=C.CO.[Br-] | 20 |
| CO.[CH2-]/C=C(/C)Br | 22 |